Substituent effects on [R]CC(=O)SC with hydrogen chloride (addition), computed (electronic energies, gas phase; relative to separate molecules; lowest routes found; machine-learned potential)

R = methyl: CCC(=O)SC.Cl → CCC(O)(Cl)SC

| R | barrier (kcal/mol) | reaction energy (kcal/mol) |
|---|---|---|
| amino | 21.1 ± 0.5 | 0.4 ± 0.5 |
| silyl | 21.6 ± 0.5 | 5.3 ± 0.5 |
| bromo | 22.2 ± 0.5 | 0.7 ± 0.5 |
| dimethylamino | 22.6 ± 0.7 | 0.9 ± 0.6 |
| dimethylphosphino | 22.7 ± 0.6 | 4.6 ± 0.6 |
| methyl | 23.2 ± 0.5 | 2.4 ± 0.5 |
| H | 23.2 ± 0.4 | 1.9 ± 0.4 |
| 4-(trifluoromethyl)phenyl | 23.3 ± 1.1 | 1.9 ± 1.1 |
| chloro | 23.4 ± 0.5 | 1.3 ± 0.5 |
| vinyl | 23.4 ± 0.6 | 2.6 ± 0.6 |
| 4-pyridyl | 23.6 ± 0.8 | 2.0 ± 0.8 |
| oxiranyl | 23.7 ± 0.6 | 3.0 ± 0.6 |
| chloromethyl | 23.9 ± 0.6 | 2.9 ± 0.6 |
| allyl | 23.9 ± 0.6 | 3.5 ± 0.6 |
| cyanomethyl | 24.4 ± 0.6 | 2.8 ± 0.6 |
| trifluoromethoxy | 25.2 ± 0.8 | 3.4 ± 0.8 |
| tert-butyl | 25.3 ± 0.7 | 6.9 ± 0.7 |
| cyano | 25.6 ± 0.6 | 2.3 ± 0.6 |
| carbamoyl | 25.8 ± 0.6 | -0.1 ± 0.6 |
| hydroxymethyl | 26.1 ± 0.6 | 2.0 ± 0.6 |